Loss of carbon dioxide: 12 computed examples (gas phase, electronic energies; closed-shell steps only; from a machine-learned potential)

(barrier; kJ/mol)
- C/N=C(\C)CC(=O)O → C=C(C)NC.O=C=O: 72 ± 2
- C/N=C(\[SiH3])CC(=O)O → C=C([SiH3])NC.O=C=O: 75 ± 2
- C/N=C(\CCl)CC(=O)O → C=C(CCl)NC.O=C=O: 76 ± 3
- O=C(O)O/C=C1\CO1 → O/C=C1\CO1.O=C=O: 180 ± 1
- C/N=C(/CC(C)=O)CC(=O)O → C=C(CC(C)=O)NC.O=C=O: 182 ± 3
- C/N=C(/CC(F)F)C(=O)O → C/N=C/CC(F)F.O=C=O: 304 ± 3
- C/N=C(/CC(C)(C)C)C(=O)O → C/N=C/CC(C)(C)C.O=C=O: 309 ± 3
- C/N=C(/CC(C)=O)CC(=O)O → C/N=C(\C)CC(C)=O.O=C=O: 311 ± 3
- C/N=C(\CCl)CC(=O)O → C/N=C(/C)CCl.O=C=O: 315 ± 3
- C/N=C(\CCC(=O)O)C1CCC1 → CC/C(=N\C)C1CCC1.O=C=O: 322 ± 4
- CC/C(CC(=O)O)=N\C → CC/C(C)=N\C.O=C=O: 324 ± 3
- C/N=C/CCC(=O)O → CC/C=N/C.O=C=O: 331 ± 2